Computed reactions and their energies (electronic energies, gas phase; reactants and products apart)

product, reaction energy (kcal/mol)

N#CC1(S)CCN1
N#CC(=S)CCN	-9.1 ± 0.5
N#CC1=NCC1.S	16.1 ± 0.5
N=C1SC12CCN2	14.8 ± 0.5
C=C.N#CC(=N)S	12.9 ± 0.5
CCNC(=S)C#N	-22.6 ± 0.5
C[C@@H]1CCN([C@@H](C)N)[C@@H]1O
C[C@@H](C=O)CCN[C@@H](C)N	9.7 ± 0.7
CC=N.C[C@@H]1CCN[C@@H]1O	18.4 ± 0.7
CCCCN(C=O)C(C)N	-6.2 ± 0.7
CCC(C)(BS)CCN
CCC1(C)[BH-](S)C1C[NH3+]	33.1 ± 0.6
C=CC(C)(BS)CC.N	12.8 ± 0.6
C=CN1CCC1C
C=CCC/N=C/C	-7.5 ± 0.5
C=CCC/N=C\C	-4.1 ± 0.5
C=C1CO[C@@H]2C[C@]12Cl
O=CCC(Cl)=C1CC1	4.6 ± 0.6
C=C1COC(C)=C1Cl	-21.4 ± 0.6
C=C1CCC1(Cl)C=O	-8.7 ± 0.6
ClC1=C2COC(C1)C2	52.6 ± 2.1
C=C(CO)C1(Cl)C=C1	28.7 ± 0.6
C[C@]12CO[C@@H]3[C@H]1[C@@]32Cl	15.5 ± 0.6
O[C@@H]1[C@@H](Cl)C12NN2
O/C=C/C1(Cl)NN1	-25.2 ± 0.5
OC(Cl)C=C1NN1	-19.1 ± 0.5
O=CC1(CCl)NN1	-35.8 ± 0.5
[NH-]/[NH+]=C1/[C@H](O)[C@H]1Cl	4.0 ± 0.5
ClC1=CC12NN2.O	30.2 ± 0.5
Cl.OC1=CC12NN2	30.3 ± 0.5
CCC1OC1=S.COC(O)SF
CC[C@@H](O)C(=S)O[C@@H](OC)SF	-32.7 ± 0.8
C=C1O/C1=C\S.ClC1C=CCO1
C=C1O[C@@]1(C=S)[C@@H]1CO[C@@H](Cl)C1	-37.8 ± 0.8
C=C1O[C@@]1(C=S)[C@H]1CO[C@@H](Cl)C1	-37.1 ± 0.8